Calculated reactions and barriers (gas phase, no zero-point energy; relative to separate molecules; ±3 kJ/mol)

Cl[CH:1]=[NH:2].c1cc[cH:4]c([OH:3])c1 → Cl[C@@H:1]([NH2:2])[C@H:4]1C=CC=CC1=[O:3] (addition): broken O3-H5; formed C1-C4, N2-H5; activation energy 101 kJ/mol; energy change -3 kJ/mol

Cl[CH:1]=[NH:2].Oc1c[cH:3]cc[cH:4]1 → OC1=C[C@@H:3]2C=C[C@H:4]1[C@@H:1](Cl)[NH:2]2 ([4+2] cycloaddition): formed C1-C4, N2-C3; activation energy 171 kJ/mol; energy change 65 kJ/mol

Cl[CH:1]=[NH:2].Oc1c[cH:4]cc[cH:3]1 → OC1=C[C@H:4]2C=C[C@@H:3]1[NH:2][C@@H:1]2Cl ([4+2] cycloaddition): formed C1-C4, N2-C3; activation energy 184 kJ/mol; energy change 65 kJ/mol

Cl[CH:1]=[NH:2].c1cc[cH:4]c([OH:3])c1 → Cl[CH2:1][NH:2][CH:4]1C=CC=CC1=[O:3] (addition): broken O3-H5; formed C1-H5, N2-C4; activation energy 212 kJ/mol; energy change 20 kJ/mol

N=[CH:1]Cl.O[c:2]1cc[cH:3]cc1 → N=[C:1](Cl)[C@@H:3]1C=C[C@@H:2](O)C=C1 (addition): broken C1-H4; formed C1-C3, H4-C2; activation energy 256 kJ/mol; energy change 45 kJ/mol